Calculated relative energies of isomers, kcal/mol (gas phase, no zero-point energy; best shapes found; machine-learned potential, ±0.5 kcal/mol)

C=CCC([O-])(C=C)C=C  0
C=CC(O)(C=C)/C=C/[CH2-]  10
[CH-]=CC(O)(C=C)CC=C  20
C=[C-]C(O)(C=C)CC=C  23
C=[C-]CC(O)(C=C)C=C  23
C=CC1(C=C)C[CH-]CO1  26

CC/C=C\C(=S)Cl  0
CCC=C=C(S)Cl  19
CCCC1=C(Cl)S1  33